Calculated reaction energies (electronic energies, gas phase; products in contact; ±0.011 eV)

**C#CCC(=C)[O-]**
→ C=C1C[C-]=CO1: ΔE +0.66 eV  (ring closure (ring of 5))
→ O=C1C[C-]=CC1: ΔE +0.14 eV  (ring closure (ring of 5))
→ [C-]#CCC(=C)O: ΔE +0.61 eV  ([1,5] hydrogen shift)
→ [CH-]=C1CC(=O)C1: ΔE +1.14 eV  (ring closure (ring of 4))
→ C#C[O-].C=C=C: ΔE +1.01 eV
→ [CH-]=C=CC(=C)O: ΔE +0.49 eV  ([1,3] hydrogen shift)
→ [C-]#CCC(C)=O: ΔE +0.35 eV  ([1,5] hydrogen shift)
→ C#C/C=C(/C)[O-]: ΔE -0.51 eV  ([1,3] hydrogen shift)
→ C#C/C=C(\C)[O-]: ΔE -0.58 eV  ([1,3] hydrogen shift)
→ C#CCC(=[CH-])O: ΔE +1.83 eV  ([1,3] hydrogen shift)
→ C=C1CO1.[C-]#C: ΔE +2.81 eV